Computed reactions, easiest found (electronic energies, gas phase; reactants and products apart; closed-shell steps only; from a machine-learned potential)

# C=C(C)C(=C)C(=C)C(C)(C)C

| product | barrier (kcal/mol) | reaction energy (kcal/mol) |
|---|---|---|
| C=C(C)C1=C(C(C)(C)C)CC1 | 43 ± 1 | 5 ± 1 |
| C=C1C(=C)C(C)(C)CC1(C)C | 65 ± 2 | -17 ± 1 |

# NN1CC=C1F.N[C@@H]1O[C@@]1(O)S

| product | barrier (kcal/mol) | reaction energy (kcal/mol) |
|---|---|---|
| NC(O)C(=O)S.NN1CC=C1F | 12 ± 1 | -26 ± 1 |

# CC1CN(C)C(F)=CN1

| product | barrier (kcal/mol) | reaction energy (kcal/mol) |
|---|---|---|
| C/N=C(\F)C=N.C=CC | 56 ± 1 | 22 ± 1 |
| C=CCN(C)C(F)C=N | 72 ± 1 | 17 ± 1 |
| C=CCN(C)/C(F)=C\N | 73 ± 1 | 20 ± 1 |
| C=[N+](C)[C-](F)/C=N\CC | 102 ± 1 | 45 ± 1 |

# CC1=NC[C@@](C)(C=O)[C@@H](C)S1

| product | barrier (kcal/mol) | reaction energy (kcal/mol) |
|---|---|---|
| C=N[C@H](C)S[C@H](C)C(=C)C=O | 65 ± 1 | 28 ± 1 |
| C[C@H]1S[C@]2(C)N=C[C@@]1(C)CO2 | 65 ± 1 | 3 ± 1 |
| C=C=NC[C@@](C)(C=O)[C@@H](C)S | 69 ± 1 | 35 ± 1 |
| C[C@H]1S[C@]2(C)N=C[C@@]1(C)[C@H]2O | 71 ± 1 | 0 ± 1 |
| C=C1CN=C(C)SC1C.C=O | 78 ± 1 | 31 ± 1 |
| C=NC(C)S/C(C)=C(/C)C=O | 81 ± 1 | 25 ± 1 |

# CC(=N)C(C)=N.N[C@@]1(F)O[C@H]1Cl

| product | barrier (kcal/mol) | reaction energy (kcal/mol) |
|---|---|---|
| C/C(N)=C(\C)N[C@@]1(Cl)O[C@@]1(N)F | 47 ± 1 | -13 ± 1 |
| C.CC(=N)C(=N)N[C@@]1(F)O[C@H]1Cl | 103 ± 1 | -5 ± 1 |

# C/C=N/CO.N/C(Cl)=C(\F)Cl

| product | barrier (kcal/mol) | reaction energy (kcal/mol) |
|---|---|---|
| C[C@@H](NCO)[C@](F)(Cl)C(=N)Cl | 16 ± 1 | -29 ± 1 |
| C[C@@H](NCO)[C@@](F)(Cl)C(=N)Cl | 24 ± 1 | -29 ± 1 |
| C[C@@H](/N=C/O)[C@](F)(Cl)[C@H](N)Cl | 34 ± 1 | -44 ± 1 |
| C[C@@H](/N=C\O)[C@@](N)(Cl)[C@@H](F)Cl | 39 ± 1 | -40 ± 1 |
| C=N[C@@H](C)[C@@](F)(Cl)[C@](N)(O)Cl | 42 ± 1 | -33 ± 1 |

# FC1CCOCC1=S

| product | barrier (kcal/mol) | reaction energy (kcal/mol) |
|---|---|---|
| C=C(S)C(F)CC=O | 53 ± 1 | 2 ± 1 |
| FC1CCOC=C1S | 60 ± 1 | -6 ± 1 |
| F/C=C/COCC=S | 70 ± 2 | 26 ± 1 |
| F[C@@H]1[C@@H]2COC[C@]12S | 75 ± 1 | 16 ± 1 |
| C=CC(F)C(=S)CO | 76 ± 1 | 10 ± 1 |
| CCC(F)C(=S)C=O | 89 ± 2 | 1 ± 1 |

# CCC1NNCC1(C)C

| product | barrier (kcal/mol) | reaction energy (kcal/mol) |
|---|---|---|
| C=N.CCC(=N)C(C)C | 84 ± 2 | 8 ± 1 |
| C=NNC(CC)C(C)C | 106 ± 1 | 10 ± 1 |
| CC/C=N\NCC(C)C | 112 ± 1 | 8 ± 1 |